Calculated reactions (gas phase, electronic energies; products apart; from a machine-learned potential)

F[C@@H]1CS[C@H:1]2[O:2][C@@H:3]12>>FC1CS[CH2:1][C:3]1=[O:2]
broken C1–O2, C3–H4; formed C1–H4
activation energy 49.4 ± 2.1 kcal/mol, ΔE -20.3 ± 0.5 kcal/mol

F[C@@H:1]1[CH2:2][S:3][C@H:4]2[O:5][C@@H:6]12>>F[CH:1]=[CH2:2].[S:3]=[CH:4][CH:6]=[O:5]
broken C1–C6, C2–S3, C4–O5
activation energy 61.8 ± 0.5 kcal/mol, ΔE 25.0 ± 0.5 kcal/mol

O1[C@@H]2S[CH2:3][C@@H:2]([F:1])[C@H]12>>O1[C@@H]2S[CH:3]=[CH:2][C@H]12.[FH:1]
broken F1–C2, C3–H4; formed F1–H4
activation energy 62.5 ± 0.5 kcal/mol, ΔE 11.4 ± 0.5 kcal/mol

F[C@@H:1]1CS[C@H]2[O:2][C@H:3]21>>F[C:1]1=[CH:3]C([OH:2])SC1
broken C1–H4, O2–C3; formed O2–H4
activation energy 66.7 ± 0.5 kcal/mol, ΔE -12.6 ± 0.5 kcal/mol

* * *

C[C@@H](C[C@@H](N)P)[NH:1][CH2:2][F:3]>>C[C@@H](C[C@@H](N)P)[N:1]=[CH2:2].[FH:3]
broken N1–H4, C2–F3; formed F3–H4
activation energy 34.6 ± 0.6 kcal/mol, ΔE 14.6 ± 0.6 kcal/mol

C[C@H](NCF)[CH2:1][C@@H:2](N)[PH2:3]>>CC(NCF)/[CH:1]=[CH:2]\N.[PH3:3]
broken C1–H4, C2–P3; formed P3–H4
activation energy 58.6 ± 0.6 kcal/mol, ΔE 17.3 ± 0.6 kcal/mol

C[C@@H](C[C@@H:1]([NH2:2])[PH2:3])NCF>>CC(C[CH:1]=[NH:2])NCF.[PH3:3]
broken C1–P3, N2–H4; formed P3–H4
activation energy 67.5 ± 2.1 kcal/mol, ΔE 17.5 ± 0.6 kcal/mol

C[C@@H:1]([CH2:2][C@@H](N)P)[NH:3]CF>>C/[CH:1]=[CH:2]/C(N)P.FC[NH2:3]
broken C1–N3, C2–H4; formed N3–H4
activation energy 77.7 ± 0.6 kcal/mol, ΔE 15.9 ± 0.6 kcal/mol

* * *

C=[C:1]=[C:2](C)/N=C(\C[OH:3])SN>>C=[CH:1][C:2]1(C)N=C(SN)C[O:3]1
broken O3–H4; formed C1–H4, C2–O3
activation energy 37.5 ± 0.8 kcal/mol, ΔE -29.2 ± 0.7 kcal/mol

* * *

CS[C@](C)(C=O)[N:1](C)[C@@H:2](C)[OH:3]>>CSC(C)(C=O)[NH:1]C.C[CH:2]=[O:3]
broken N1–C2, O3–H4; formed N1–H4
activation energy 42.2 ± 0.8 kcal/mol, ΔE 9.5 ± 0.8 kcal/mol

C[C@@H](O)N(C)[C@@:3](C)(C=[O:4])[S:2][CH3:1]>>CC(O)N(C)/[C:3](C)=C\[OH:4].[CH2:1]=[S:2]
broken C1–H5, S2–C3; formed O4–H5
activation energy 45.3 ± 0.8 kcal/mol, ΔE 32.2 ± 0.8 kcal/mol

CS[C@@:1](N(C)[C@H](C)O)([CH3:2])[CH:3]=O>>CS[C:1](N(C)C(C)O)=[CH2:2].O=[CH2:3]
broken C1–C3, C2–H4; formed C3–H4
activation energy 80.8 ± 0.8 kcal/mol, ΔE 25.6 ± 0.8 kcal/mol

CS[C@@:1](N(C)[C@H](C)O)([CH3:2])[CH:3]=O>>CS[C:1](N(C)C(C)O)=[C:3]=O.[CH4:2]
broken C1–C2, C3–H4; formed C2–H4
activation energy 81.8 ± 0.8 kcal/mol, ΔE 19.6 ± 0.8 kcal/mol